Loss of propene, calculated reaction energy and barrier (gas phase, electronic energies; products apart; closed-shell steps only; from a machine-learned potential)

(reaction energy, barrier; kcal/mol)
CCN(C)CC(N=N)C(C)C | C=CC.CCN(C)C/C=N\N | 16.7 ± 0.8 | 49.8 ± 0.8
CCCC/C(=C/N)CO | C=C(CN)CO.C=CC | 27.1 ± 0.6 | 64.3 ± 0.6
C=C(C)C(N)CP | C=CC.N=CCP | 19.3 ± 0.5 | 105.0 ± 0.5
COCN(C)C(C)C | C=CC.CNCOC | 19.0 ± 0.6 | 71.0 ± 0.6
CSB(C[SiH3])C(C)C | C=CC.CSBC[SiH3] | 31.2 ± 0.6 | 48.8 ± 0.6
C=C=C=CSCC=C | C=C=C=C=S.C=CC | 16.6 ± 0.6 | 44.4 ± 0.6
CCCN(C)C(N)=O | C/N=C(\N)O.C=CC | 33.4 ± 0.6 | 62.9 ± 0.6
CCCN(C)C(N)=O | C=CC.CNC(N)=O | 18.3 ± 0.6 | 85.0 ± 0.6
CCCN(C)N=O | C=CC.CNN=O | 22.1 ± 0.5 | 87.2 ± 0.5
C=CCC(O)CCOC=C | C=CC.C=COCCC=O | 15.8 ± 0.4 | 95.0 ± 0.4
CCCC(=O)CC | C=CC.CCC=O | 29.9 ± 0.3 | 78.4 ± 0.3
C=C(C)[SiH](N)N(C)CC | C=CC.CC/[N+](C)=[Si-]/N | 31.1 ± 0.6 | 77.0 ± 2.1